Calculated reactions (gas phase, electronic energies; products apart; closed-shell steps only)

N[C@H]([CH2:1][SiH3:4])[C@@H:2]1C[O:3]1 → N[C@@H]1[CH2:1][C@H:2]1C[O:3][SiH3:4] (rearrangement): broken C1–Si4, C2–O3; formed C1–C2, O3–Si4; activation energy 57.5 ± 0.5 kcal/mol, energy change -25.4 ± 0.5 kcal/mol

N[C@H](C[SiH3])[C@@H:1]1[CH2:2][O:3]1 → NC(C[SiH3])[CH2:1][CH:2]=[O:3] (rearrangement): broken C1–O3, C2–H4; formed C1–H4; activation energy 59.1 ± 2.1 kcal/mol, energy change -22.0 ± 0.5 kcal/mol

N[C@H](C[SiH3])[C@@H:1]1[CH2:2][O:3]1 → NC(C[SiH3])[C:1]([CH3:2])=[O:3] (rearrangement): broken C1–H4, C2–O3; formed C2–H4; activation energy 61.8 ± 2.1 kcal/mol, energy change -28.4 ± 0.5 kcal/mol

N[C@H:1](C[SiH3])[C@@H:2]1C[O:3]1 → N/[C:1](C[SiH3])=[CH:2]\C[OH:3] (rearrangement): broken C1–H4, C2–O3; formed O3–H4; activation energy 64.6 ± 0.5 kcal/mol, energy change -16.9 ± 0.5 kcal/mol

N#C[C:1]12OCS[N:2]1[CH2:3][O:4]2 → N#C[C:1](OCS[N:2]=[CH2:3])=[O:4] (rearrangement): broken C1–N2, C3–O4; activation energy 37.1 ± 0.6 kcal/mol, energy change -15.4 ± 0.6 kcal/mol

N#C[C:1]12OCS[N:2]1[CH2:3][O:4]2 → N#C[C:1]1=[N:2]SCO1.[CH2:3]=[O:4] (retro-[2+2] cycloaddition): broken C1–O4, N2–C3; activation energy 45.2 ± 0.6 kcal/mol, energy change 1.9 ± 0.6 kcal/mol

C(#[N:1])[C:2]12OCN1S[CH2:4][O:3]2 → C(=[NH:1])=[C:2]1OCN1S[CH:4]=[O:3] (rearrangement): broken C2–O3, C4–H5; formed N1–H5; activation energy 73.9 ± 0.7 kcal/mol, energy change 35.8 ± 0.6 kcal/mol

FC[C@H:2]1[CH2:1][C@H:3]1[CH2:4]C=[CH2:5] → FC/[CH:2]=[CH:3]\[CH2:1][CH2:5]C=[CH2:4] (rearrangement): broken C1–C2, C3–C4; formed C1–C5; activation energy 64.8 ± 0.6 kcal/mol, energy change -3.7 ± 0.6 kcal/mol

C=CC[C@@H]1[CH2:1][C@@H:2]1[CH2:3]F → C=CCC([CH3:1])/[CH:2]=[CH:3]/F (rearrangement): broken C1–C2, C3–H4; formed C1–H4; activation energy 74.0 ± 2.1 kcal/mol, energy change -5.9 ± 0.6 kcal/mol

FC[C@H]1[CH2:1][C@H:2]1[CH2:3]C=[CH2:4] → C(=[CH2:3])[CH3:4].FCC1[CH:1]=[CH:2]1 (loss of propene): broken C1–H5, C2–C3; formed C4–H5; activation energy 74.2 ± 0.6 kcal/mol, energy change 49.3 ± 0.6 kcal/mol

C=CC[C@@H]1[CH2:1][C@@H:2]1[CH2:3][F:4] → C=CCC([CH2:1][F:4])[CH:2]=[CH2:3] (rearrangement): broken C1–C2, C3–F4; formed C1–F4; activation energy 74.3 ± 0.6 kcal/mol, energy change -5.1 ± 0.6 kcal/mol

C=CC[C@@H:3]1[CH2:1][C@@H:2]1CF → C=CC[CH2:3][C:2](CF)=[CH2:1] (rearrangement): broken C1–C3, C2–H4; formed C3–H4; activation energy 74.5 ± 2.1 kcal/mol, energy change -5.8 ± 0.6 kcal/mol

FC[C@@H]1[C@H](C[CH:2]=[CH2:3])[CH2:1]1 → FC[C@@H]1[C@@H]2C[C@@H:2]([CH3:3])[C@H:1]12 (rearrangement): broken C1–H4; formed C1–C2, C3–H4; activation energy 104.8 ± 0.6 kcal/mol, energy change 4.2 ± 0.6 kcal/mol